Calculated reactions (gas phase, electronic energies; closed-shell steps only)

Reactant: CC(=O)C[SiH2]C[SiH3]
Product: CC1C[SiH2]C[SiH2]O1
Barrier: 39 ± 1 kcal/mol

Reactant: CC(=O)C[SiH2]C[SiH3]
Product: C/C(O)=C/[SiH2]C[SiH3]
Barrier: 62 ± 1 kcal/mol

Reactant: CC(=O)C[SiH2]C[SiH3]
Product: C=C(O)C[SiH2]C[SiH3]
Barrier: 68 ± 1 kcal/mol

Reactant: CC(=O)C[SiH2]C[SiH3]
Product: C=[SiH]C[SiH3].CC=O
Barrier: 70 ± 1 kcal/mol

Reactant: C[SiH2]C(C)(C)C
Product: C.C=C(C)[SiH2]C
Barrier: 89 ± 2 kcal/mol

Reactant: C[SiH2]C(C)(C)C
Product: C=[SiH]C(C)(C)C.[H][H]
Barrier: 91 ± 1 kcal/mol

Reactant: C[SiH2]C(C)(C)C
Product: C=[SiH2].CC(C)C
Barrier: 96 ± 1 kcal/mol

Reactant: C[SiH2]C(C)(C)C
Product: C.CC1(C)C[SiH2]1
Barrier: 100 ± 1 kcal/mol